[4+2] cycloaddition, calculated reaction energy and barrier (electronic energies, gas phase; relative to separate molecules; machine-learned potential, ±3 kJ/mol)

reaction energy, barrier in kJ/mol
COC1C=N1.Cc1ncc(F)o1 → CO[C@H]1[C@H]2N1[C@@]1(C)N=C[C@]2(F)O1: -70, 61
C=CC=C=S.CC1(N=O)C=N1 → C[C@]1(N=O)[C@H]2CC=CC(=S)N21: -234, 69
C=CSF.Cc1csc(N)c1 → CC1=C[C@]2(N)C[C@@H](SF)[C@H]1S2: -39, 102
C=C(N=N)ON.N/C=C/C#CO → N=N[C@]1(ON)C[C@H](N)C=C=C1O: -83, 124
C=C1SC=C1N.CCC#CN → CCC1=C(N)C2SC(=C2N)C1: -80, 149
N#CC(N)=S.NC1=CCC1P → NC1=C=N[C@H]2C[C@@H](P)[C@@]2(N)S1: +77, 162